Computed reactions and barriers (gas phase, electronic energies; products apart; closed-shell steps only; machine-learned potential)

reactant: N=C=[C:1]=C[OH:2]
product: N=C=[CH:1]C=[O:2]
bonds: broken O2–H3; formed C1–H3
barrier: 155 ± 2 kJ/mol
reaction energy: -90 ± 1 kJ/mol

reactant: C(=C=[NH:1])=C[OH:2]
product: C(#C[NH2:1])C=[O:2]
bonds: broken O2–H3; formed N1–H3
barrier: 172 ± 1 kJ/mol
reaction energy: -23 ± 2 kJ/mol

reactant: N=[C:1]=C=[CH:2][OH:3]
product: N=[C:1](C#[CH:2])[OH:3]
bonds: broken C2–O3; formed C1–O3
barrier: 264 ± 2 kJ/mol
reaction energy: -50 ± 2 kJ/mol

reactant: OC=[C:2]=C=[NH:1]
product: O/C=[CH:2]\C#[N:1]
bonds: broken N1–H3; formed C2–H3
barrier: 294 ± 2 kJ/mol
reaction energy: -162 ± 1 kJ/mol

reactant: O[CH:2]=C=C=[NH:1]
product: O[C:2]#CC#[N:1].[H:3][H:4]
bonds: broken N1–H3, C2–H4; formed H3–H4
barrier: 326 ± 2 kJ/mol
reaction energy: 100 ± 1 kJ/mol


reactant: C/C(=C/C(CCl)C[OH:2])[CH2+:1]
product: CC1=CC(CCl)C[OH+:2][CH2:1]1
bonds: formed C1–O2
barrier: 6 ± 3 kJ/mol
reaction energy: -68 ± 3 kJ/mol


reactant: CN1[CH2:1][CH:2]1C(=O)O
product: C[N+](=[CH2:1])/[CH:2]=C(\[O-])O
bonds: broken C1–C2
barrier: 155 ± 2 kJ/mol
reaction energy: 27 ± 2 kJ/mol

reactant: OC([CH:3]1C[N:2]1[CH3:1])=[O:4]
product: OC(=[CH:3]C[N:2]=[CH2:1])[OH:4]
bonds: broken C1–H5, N2–C3; formed O4–H5
barrier: 185 ± 2 kJ/mol
reaction energy: 24 ± 2 kJ/mol

reactant: CN1C[CH:1]1[C:2](=O)[OH:3]
product: CN1C[CH2:1]1.O=[C:2]=[O:3]
bonds: broken C1–C2, O3–H4; formed C1–H4
barrier: 318 ± 2 kJ/mol
reaction energy: -17 ± 2 kJ/mol

reactant: CN1C[CH:1]1C(O)=[O:2]
product: CN1C[C:1]1=C(O)[OH:2]
bonds: broken C1–H3; formed O2–H3
barrier: 337 ± 2 kJ/mol
reaction energy: 165 ± 2 kJ/mol


reactant: CCN(C)[CH2:1][O:2][CH2:3][S:4]N
product: CCN(C)[CH2:1][S:4]N.[O:2]=[CH2:3]
bonds: broken C1–O2, C3–S4; formed C1–S4
barrier: 203 ± 3 kJ/mol
reaction energy: 58 ± 3 kJ/mol

reactant: C[N:3](COCSN)[CH2:2][CH3:1]
product: C[NH:3]COCSN.[CH2:1]=[CH2:2]
bonds: broken C1–H4, C2–N3; formed N3–H4
barrier: 319 ± 3 kJ/mol
reaction energy: 96 ± 3 kJ/mol


reactant: C1=[C:2]2[C@@H]([PH2:1])[C@@H:3]12
product: C1=[CH:3][C@@H]2[PH:1][C@H:2]12
bonds: broken P1–H4, C2–C3; formed P1–C2, C2–H4
barrier: 78 ± 1 kJ/mol
reaction energy: -179 ± 2 kJ/mol


reactant: CS/C(C)=[N:1]\C(C)(C)[SH:2]
product: CS/C(C)=[NH+:1]\C(C)(C)[S-:2]
bonds: broken S2–H3; formed N1–H3
barrier: 126 ± 3 kJ/mol
reaction energy: 97 ± 3 kJ/mol

reactant: CC(C)(/N=[C:2](/C)[S:1]C)[SH:3]
product: CC(C)(/N=[CH:2]/C)[S:3][S:1]C
bonds: broken S1–C2, S3–H4; formed S1–S3, C2–H4
barrier: 278 ± 9 kJ/mol
reaction energy: -25 ± 3 kJ/mol


reactant: CC1C(=[CH2:1])[S:2][NH:3][NH:4]1
product: CC(C([CH3:1])=[S:2])[N:4]=[NH:3]
bonds: broken S2–N3, N4–H5; formed C1–H5
barrier: 208 ± 2 kJ/mol
reaction energy: 6 ± 2 kJ/mol

reactant: C[CH:4]1C(=[CH2:1])S[NH:2][NH:3]1
product: C/[CH:4]=C(/S[N:2]=[NH:3])[CH3:1]
bonds: broken N2–H5, N3–C4; formed C1–H5
barrier: 299 ± 9 kJ/mol
reaction energy: 27 ± 2 kJ/mol

reactant: CC1C(=[CH2:1])SN[NH:2]1
product: CC1[C-]2SN[NH+:2]1[CH2:1]2
bonds: formed C1–N2
barrier: 310 ± 2 kJ/mol
reaction energy: 295 ± 2 kJ/mol

reactant: C=C1SN[NH:1][CH:2]1[CH3:3]
product: C=C(SN[NH2:1])[CH:2]=[CH2:3]
bonds: broken N1–C2, C3–H4; formed N1–H4
barrier: 313 ± 2 kJ/mol
reaction energy: 64 ± 2 kJ/mol


reactant: C=CC=[C:1]=C=[N:2][CH:3](C)N=[CH2:4]
product: C=C/C=[C:1](/C#[N:2])[CH2:4]/N=[CH:3]/C
bonds: broken N2–C3; formed C1–C4
barrier: 65 ± 3 kJ/mol
reaction energy: -185 ± 3 kJ/mol

reactant: C=CC=[C:1]=C=[N:2][CH:3](C)N=[CH2:4]
product: C=C/C=[C:1](/C#[N:2])[CH2:4]/N=[CH:3]\C
bonds: broken N2–C3; formed C1–C4
barrier: 66 ± 3 kJ/mol
reaction energy: -173 ± 3 kJ/mol

reactant: C=CC=[C:1]=C=[N:2][CH:3](N=C)[CH3:4]
product: C=C/C=[CH:1]\C#[N:2].C=N[CH:3]=[CH2:4]
bonds: broken N2–C3, C4–H5; formed C1–H5
barrier: 141 ± 3 kJ/mol
reaction energy: -74 ± 3 kJ/mol

reactant: C=CC=[C:1]=C=N[CH:2](C)N=C
product: C=C/C=[CH:1]/[C]/N=[C:2](/C)N=C
bonds: broken C2–H3; formed C1–H3
barrier: 196 ± 3 kJ/mol
reaction energy: 6 ± 3 kJ/mol